Calculated start, saddle point and product (gas phase, electronic energies; from a machine-learned potential, ±0.06 eV)

CNC1(CO)ONO[SiH2]1 → C/[NH+]=C(/CO)[SiH2][O-].N=O (retro-[3+2] cycloaddition)

19
reactant, positions in Å
C 0.01 -2.21 -0.75
N -0.62 -0.91 -0.93
C -0.12 0.16 -0.15
C -1.04 1.37 -0.30
O -2.38 1.04 0.04
O -0.14 -0.21 1.29
N 0.81 0.66 1.92
O 2.09 0.34 1.29
Si 1.73 0.59 -0.32
H -0.07 -2.59 0.26
H 1.06 -2.15 -1.02
H -0.47 -2.91 -1.44
H -1.63 -0.96 -0.83
H -1.04 1.69 -1.34
H -0.67 2.19 0.33
H -2.37 0.79 0.96
H 0.92 0.21 2.82
H 1.90 1.99 -0.74
H 2.56 -0.30 -1.14

19
transition state, 0.66 eV above the reactant
C 0.09 -2.24 -0.70
N -0.62 -0.98 -0.77
C -0.13 0.17 -0.40
C -1.10 1.32 -0.46
O -2.43 0.90 -0.20
O -0.28 0.09 1.74
N 0.73 0.84 1.97
O 2.22 -0.04 1.25
Si 1.76 0.53 -0.18
H -0.00 -2.67 0.29
H 1.14 -2.08 -0.91
H -0.32 -2.93 -1.44
H -1.63 -1.02 -0.85
H -1.09 1.73 -1.47
H -0.77 2.09 0.23
H -2.45 0.71 0.74
H 1.13 0.60 2.89
H 1.88 1.97 -0.45
H 2.40 -0.20 -1.30

19
product, 0.17 eV relative to the reactant
C 0.23 -2.26 -0.54
N -0.49 -1.00 -0.64
C 0.03 0.17 -0.71
C -0.96 1.30 -0.70
O -2.28 0.88 -0.41
O -1.05 0.53 2.25
N -0.09 0.39 3.00
O 1.97 0.35 1.16
Si 1.91 0.56 -0.38
H 0.12 -2.65 0.47
H 1.28 -2.10 -0.75
H -0.19 -2.97 -1.25
H -1.51 -1.02 -0.57
H -0.95 1.75 -1.69
H -0.61 2.05 0.01
H -2.35 0.86 0.55
H 0.78 0.40 2.40
H 2.03 1.92 -0.96
H 2.67 -0.35 -1.28

Changing bonds at start, saddle and product (Å; atoms numbered as listed): C3-O6 1.49, 2.15, 3.16; N7-O8 1.47, 1.87, 2.76